Computed activation energies (gas phase, no zero-point energy; relative to separate molecules; machine-learned potential, ±4 kJ/mol)

N[OH:3].O=[C:1]=Cc1ccc(C(F)(F)F)c[cH:2]1 → N[O:3][C:1](=O)/C=C1/C=CC(C(F)(F)F)=C[CH2:2]1 (addition): broken O3-H4; formed C1-O3, C2-H4; activation energy 130 kJ/mol

N[OH:3].O=[C:2]=[CH:1]c1ccc(C(F)(F)F)cc1 → N[O:3][C:2](=O)[CH2:1]c1ccc(C(F)(F)F)cc1 (addition): broken O3-H4; formed C1-H4, C2-O3; activation energy 160 kJ/mol

O=C=Cc1ccc(C(F)(F)F)[cH:2][cH:1]1.O[NH2:3] → O=C=CC1=CC=C(C(F)(F)F)[CH:2]([NH:3]O)[CH2:1]1 (addition): broken N3-H4; formed C1-H4, C2-N3; activation energy 257 kJ/mol

N[OH:3].OB(O)C=[C:1]=[O:2] → N[O:3]/[C:1](=C/B(O)O)[OH:2] (addition): broken O3-H4; formed C1-O3, O2-H4; activation energy 158 kJ/mol

N[OH:3].O=[C:2]=[CH:1]B(O)O → N[O:3][C:2](=O)[CH2:1]B(O)O (addition): broken O3-H4; formed C1-H4, C2-O3; activation energy 174 kJ/mol